Calculated reaction path (electronic energies, gas phase; from a machine-learned potential, ±3 kJ/mol)

C/C=C\C(=O)CN=O → C=CC1ONCC1=O

Reactant (Å):
C 1.30 -0.29 -1.24
C -0.18 -0.21 -1.51
C -1.18 0.16 -0.70
C -1.13 0.63 0.70
O -2.13 1.09 1.22
C 0.14 0.53 1.51
N 0.56 -0.87 1.84
O -0.33 -1.67 1.71
H 1.53 -0.88 -0.36
H 1.80 -0.75 -2.08
H 1.73 0.70 -1.11
H -0.48 -0.48 -2.52
H -2.19 0.17 -1.10
H 1.00 1.01 1.03
H -0.02 1.01 2.48

Transition state (Å), 116 kJ/mol above it:
C 1.28 -0.51 -0.88
C 0.15 0.03 -1.54
C -1.05 0.13 -0.88
C -1.25 -0.47 0.47
O -2.15 -1.22 0.75
C -0.23 -0.06 1.56
N 0.64 0.99 1.01
O -0.12 1.79 0.39
H 1.37 0.43 0.22
H 1.15 -1.39 -0.26
H 2.24 -0.46 -1.38
H 0.26 0.51 -2.49
H -1.93 0.55 -1.35
H 0.34 -0.92 1.92
H -0.80 0.38 2.37

Product (Å), at -53 kJ/mol:
C 0.83 -1.20 -1.55
C 0.31 0.02 -1.51
C -0.74 0.49 -0.54
C -0.92 -0.45 0.64
O -1.49 -1.51 0.65
C -0.19 0.22 1.79
N 0.50 1.36 1.19
O -0.35 1.72 0.08
H 1.35 1.01 0.75
H 0.50 -1.99 -0.89
H 1.58 -1.46 -2.28
H 0.65 0.79 -2.20
H -1.69 0.68 -1.04
H 0.50 -0.46 2.28
H -0.92 0.57 2.52

Bond lengths, start to saddle to product (Å; atoms in order): C1–H9 1.09, 1.44, 3.24; C3–O8 3.15, 2.28, 1.43; N7–H9 2.40, 1.22, 1.02